Calculated reaction energies (gas phase, electronic energies; relative to separate molecules; from a machine-learned potential, ±1.1 kcal/mol)

# Cc1noccn(F)o1.N=C1CSCO1
* C=C1ON(F)C=CON1C1(N)CSCO1, ΔE -1.4 kcal/mol  (addition)